[R]C1CCC1=O (retro-[2+2] cycloaddition): calculated barriers for 47 substituents R (gas phase, no zero-point energy; products apart; closed-shell steps only; lowest routes found; machine-learned potential, ±1.8 kJ/mol)

R = silyl: O=C1CCC1[SiH3] → C=C=O.C=C[SiH3]

| R | barrier relative to R = H (kJ/mol) | reaction energy (kJ/mol) |
|---|---|---|
| amino | -7 | 89 |
| benzyl | 6 | 110 |
| difluoromethyl | 7 | 109 |
| 4-cyanophenyl | 4 | 97 |
| 2-oxopropyl | 0 | 114 |
| trifluoromethyl | 9 | 106 |
| mercapto | 1 | 102 |
| 4-aminophenyl | 1 | 95 |
| cyclobutyl | 3 | 107 |
| isopropyl | 1 | 110 |
| acetoxy | 3 | 97 |
| chloro | 18 | 101 |
| methylsulfonyl | 9 | 119 |
| fluoromethyl | 4 | 109 |
| 4-pyridyl | 5 | 98 |
| methoxy | -10 | 84 |
| 4-(trifluoromethyl)phenyl | 2 | 95 |
| methyl | -3 | 106 |
| dimethylphosphino | 3 | 116 |
| trimethylsilyl | 10 | 120 |
| H | 0 | 108 |
| ethynyl | 8 | 94 |
| hydroxy | -17 | 88 |
| propynyl | 4 | 92 |
| carboxymethyl | -2 | 111 |
| propargyl | -1 | 108 |
| cyanomethyl | 0 | 106 |
| cyano | 1 | 95 |
| 4-methoxyphenyl | 1 | 96 |
| acetyl | -8 | 107 |
| chloromethyl | 5 | 108 |
| carboxy | -10 | 99 |
| oxiranyl | -2 | 101 |
| dihydroxyboryl | 14 | 118 |
| methylthio | 0 | 100 |
| formyl | -11 | 96 |
| methoxycarbonyl | -10 | 100 |
| methoxymethyl | 2 | 112 |
| isopropenyl | -4 | 90 |
| fluoro | 14 | 93 |
| silyl | 4 | 113 |
| trifluoromethoxy | 14 | 95 |
| 2-hydroxyethyl | -1 | 113 |
| aminomethyl | -3 | 113 |
| tert-butyl | 4 | 110 |
| vinyl | -5 | 89 |
| ethyl | -5 | 108 |
(R = H: 221 kJ/mol)